Calculated reactions, lowest barriers found (electronic energies, gas phase; products apart)

reaction, reaction energy, barrier (eV)
CC(Cl)(C#N)C1=NC1 -> CC(Cl)=C=NCC#N | -0.46 ± 0.02 | 1.75 ± 0.02
CC(Cl)(C#N)C1=NC1 -> C/C(C#N)=C1C=N/1.Cl | 0.74 ± 0.02 | 2.61 ± 0.09
CC(Cl)(C#N)C1=NC1 -> C#N.C/C(Cl)=C1C=N/1 | 1.40 ± 0.02 | 3.67 ± 0.03
CN1C=C1/C=C/C(N)=N\O -> C=NC=C=CC/C(N)=N\O | -1.48 ± 0.03 | 1.10 ± 0.04
CN1C=C1/C=C/C(N)=N\O -> CN1C=C1C/C=C(/N)N=O | 0.93 ± 0.03 | 2.01 ± 0.03
CN1C=C1/C=C/C(N)=N\O -> CN1C=C1/C=C/C(=N)NO | 0.30 ± 0.03 | 2.28 ± 0.03
C[C@@](F)(C[C@@H](F)S)[C@@H](S)CN -> C[C@@](F)(CC=S)[C@@H](S)CN.F | 0.48 ± 0.03 | 2.06 ± 0.03
C[C@@](F)(C[C@@H](F)S)[C@@H](S)CN -> C/C(=C/[C@@H](F)S)[C@@H](S)CN.F | 0.71 ± 0.03 | 2.48 ± 0.03
C[C@@](F)(C[C@@H](F)S)[C@@H](S)CN -> C[C@@](F)(/C=C/S)[C@@H](S)CN.F | 0.51 ± 0.03 | 2.55 ± 0.03
C[C@@](F)(C[C@@H](F)S)[C@@H](S)CN -> C/C(CC(F)S)=C(/S)CN.F | 0.57 ± 0.03 | 2.56 ± 0.03
C[C@@](F)(C[C@@H](F)S)[C@@H](S)CN -> C=C(C[C@@H](F)S)[C@@H](S)CN.F | 0.61 ± 0.03 | 2.69 ± 0.03
C[C@@](F)(C[C@@H](F)S)[C@@H](S)CN -> CN.C[C@](F)(C=S)C[C@@H](F)S | 1.13 ± 0.03 | 3.10 ± 0.03
C[C@@](F)(C[C@@H](F)S)[C@@H](S)CN -> C[C@@](F)(/C=C/F)[C@@H](S)CN.S | 0.96 ± 0.03 | 3.28 ± 0.03
C[C@@](F)(C[C@@H](F)S)[C@@H](S)CN -> C=N.C[C@](F)(CS)C[C@@H](F)S | 0.97 ± 0.03 | 4.52 ± 0.03
CO[C@@H](O)S[C@H](C)N -> CC(N)SC=O.CO | 0.11 ± 0.02 | 1.89 ± 0.02
CO[C@@H](O)S[C@H](C)N -> C.COC(O)SC=N | 0.67 ± 0.02 | 4.71 ± 0.03